Calculated reactions, lowest barriers found (electronic energies, gas phase; products apart; machine-learned potential, ±4 kJ/mol)

{
 "reactant": "C[Si](C)(C)/C=C/C(O)CC(=O)O",
 "reactions_kj_mol": [
  {
   "product": "C=C(O)O.C[Si](C)(C)/C=C/C=O",
   "barrier": 183,
   "reaction_energy": 166
  },
  {
   "product": "C[Si](C)(C)C[C@@H]1O[C@H]1CC(=O)O",
   "barrier": 301,
   "reaction_energy": 48
  },
  {
   "product": "C[Si](C)(C)C=C=CCC(=O)O.O",
   "barrier": 340,
   "reaction_energy": 97,
   "type": "loss of water"
  },
  {
   "product": "C[Si](C)(C)/C=C/C(O)C=C=O.O",
   "barrier": 343,
   "reaction_energy": 169,
   "type": "loss of water"
  },
  {
   "product": "C=CC(O)CC(=O)O.C=[Si](C)C",
   "barrier": 372,
   "reaction_energy": 226
  },
  {
   "product": "C=C[Si](C)(C)C.O=CCC(=O)O",
   "barrier": 378,
   "reaction_energy": 85
  }
 ]
}